Calculated relative energies of isomers, kJ/mol (gas phase, no zero-point energy; best shapes found; machine-learned potential, ±1.5 kJ/mol)

isomer,energy
O=C1CCOCC1CO,0
C=C(CO)C(=O)CCO,37
OCC1=C(O)CCOC1,40
CC1(C(=O)CCO)CO1,79
C=C(CO)/C(O)=C/CO,100
C=C1COC1(O)CCO,112

isomer,energy
C/C(CN)=N\CBr,0
CC(CN)/N=C/Br,3
C[C@]1(CN)N[C@H]1Br,47